Calculated reactions, lowest barriers found (gas phase, no zero-point energy; products apart, ions in contact; ±0.6 kcal/mol)

reaction, barrier, reaction energy (kcal/mol)
O[B-]1(O)CNO1 >> C=N.O=[B-](O)O  18  -59
CNC(=S)OC(C)=C=O >> C/N=C(/S)OC(C)=C=O  40  15
CNC(=S)OC(C)=C=O >> CC1OC(=S)N(C)C1=O  41  -47
CNC(=S)OC(C)=C=O >> CC(=O)C=O.CN=C=S  50  -5
CNC(=S)OC(C)=C=O >> CC(O)=C=O.CN=C=S  50  16